Computed reactions and their energies (gas phase, no zero-point energy; relative to separate molecules; products in contact; closed-shell steps only)

CC(P)C1=COCC1

| product | reaction energy (kcal/mol) |
|---|---|
| C[C@H]1P[C@]12CCOC2 | +1.2 ± 0.6 |
| C/C=C(\C=O)C(C)P | -1.1 ± 0.6 |


O=C(F)O[C@H]1C=C2S[C@@H]21

| product | reaction energy (kcal/mol) |
|---|---|
| O=C(F)O[C@H]1[C@@H]2C(=S)[C@H]12 | -35.4 ± 0.6 |
| O=C(F)O/C=C/C1=CS1 | -32.8 ± 0.7 |


N#CC1=CCO1.Oc1n[nH]s[nH]o1

| product | reaction energy (kcal/mol) |
|---|---|
| N=C(C1=CCO1)n1[nH]s[nH]oc1=O | -9.3 ± 0.9 |
| N#CC1(Oc2n[nH]s[nH]o2)CCO1 | -20.5 ± 0.9 |
| OC1(/N=C/C2=CCO2)N=NSNO1 | -6.1 ± 0.9 |


C#CC=C=C=N.ON1CCC1S

| product | reaction energy (kcal/mol) |
|---|---|
| N=C=CC=C=CON1CCC1S | -29.4 ± 0.8 |


N#C/C=C/[O-]

| product | reaction energy (kcal/mol) |
|---|---|
| N#C/[C-]=C/O | +34.0 ± 0.4 |
| O=CC1[C-]=N1 | +52.7 ± 0.4 |
| N#C/C=[C-]/O | +43.1 ± 0.4 |
| C#C/N=C/[O-] | +33.9 ± 0.3 |
| N#CC#C[O-].[H][H] | +29.3 ± 0.3 |
| N=C=C=C[O-] | +40.2 ± 0.4 |


C=C=C(F)C=N.SNC1=CCC1

| product | reaction energy (kcal/mol) |
|---|---|
| C#C[C@](F)(C=N)[C@H]1CC[C@@H]1NS | -23.8 ± 0.9 |